[R]CC(=O)SC with methanol: computed barriers against R (gas phase, no zero-point energy; reactants and products apart; lowest routes found; from a machine-learned potential, ±3 kJ/mol)

R = tert-butyl: CO.CSC(=O)CC(C)(C)C → COC(=O)CC(C)(C)C.CS

| R | barrier (kJ/mol) | reaction energy (kJ/mol) |
|---|---|---|
| chloro | 146 | -19 |
| cyano | 150 | -23 |
| fluoromethyl | 153 | -24 |
| bromo | 156 | -22 |
| dimethylphosphino | 158 | -20 |
| difluoromethyl | 158 | -25 |
| tert-butyl | 163 | -23 |